Lowest calculated barriers found (gas phase, no zero-point energy; products apart)

reaction, barrier, reaction energy (eV)
NC1=C(SCO)C(=S)O1 >> NC(=O)C(=C=S)SCO  0.05 ± 0.03  -0.93 ± 0.03
NC1=C(SCO)C(=S)O1 >> NC#CSCO.O=C=S  1.51 ± 0.03  +0.02 ± 0.03
C=C1CCP1C=O >> O=CCC1=PCC1  1.61 ± 0.02  -0.11 ± 0.02
C=C1CCP1C=O >> C=C1CCP2OC12  2.27 ± 0.09  -0.81 ± 0.02
C=C1CCP1C=O >> C#CCC/P=C/O  2.62 ± 0.02  +1.02 ± 0.02